Calculated reactions, lowest barriers found (electronic energies, gas phase; products apart; from a machine-learned potential)

product, barrier, reaction energy (eV)

# NC=C=C(F)C/N=C(/S)CS
NC=C=C(F)CNC(=S)CS	1.14 ± 0.03	-0.67 ± 0.03
F.N=CC#CC/N=C(/S)CS	1.40 ± 0.03	+0.48 ± 0.03
C=C(S)/N=C\C(F)=C=CN.S	2.63 ± 0.03	+0.98 ± 0.03

---

# CC(O)C(C)(C)C=C=S
CC1OC(S)=CC1(C)C	1.28 ± 0.03	-0.58 ± 0.03
CC(C)=CC=S.CC=O	2.20 ± 0.03	+0.34 ± 0.03
C=CC(C)(C)C=C=S.O	3.07 ± 0.03	+0.70 ± 0.03

---

# CC(S)C1=NCCOC1=C=O
C[C@H]1SC(=O)[C@@H]2OCCN=C21	1.19 ± 0.04	-1.30 ± 0.03
C[C@H]1S[C@]2(C=O)OCCN=C12	1.47 ± 0.10	-0.26 ± 0.03
CC1SC(O)=C2OCCN=C21	1.69 ± 0.03	-1.04 ± 0.03
CC(S)C1=C(C=O)OCC=N1	2.40 ± 0.03	-0.32 ± 0.03

---

# C=CCC(C=C)OCC
C=CCC/C=C/OCC	1.96 ± 0.02	-0.09 ± 0.02
CCOC1C=CCCC1	3.00 ± 0.02	-0.93 ± 0.02